Lowest calculated barriers found (gas phase, no zero-point energy; products apart; closed-shell steps only; from a machine-learned potential)

# CC(C)=C(C)NN
1. C/C(=N\N)C(C)C; ΔE = -13 ± 1 kcal/mol, Ea = 57 ± 1 kcal/mol  ([1,3] hydrogen shift)
2. C/C(=[NH+]\[NH-])C(C)C; ΔE = 10 ± 1 kcal/mol, Ea = 71 ± 1 kcal/mol  ([1,4] hydrogen shift)

# C=C(C(C)C)C(F)S
1. C=C(C=S)C(C)C.F; ΔE = 7 ± 1 kcal/mol, Ea = 45 ± 1 kcal/mol  (loss of hydrogen fluoride)
2. CC(C)[C@]1(C)S[C@H]1F; ΔE = -5 ± 1 kcal/mol, Ea = 48 ± 1 kcal/mol
3. C[C@H]1C[C@]1(C)[C@H](F)S; ΔE = 4 ± 1 kcal/mol, Ea = 81 ± 2 kcal/mol
4. C=C(C(F)=S)C(C)C.[H][H]; ΔE = 24 ± 1 kcal/mol, Ea = 85 ± 1 kcal/mol  (loss of hydrogen)

# CC(C)C(=C=O)C(C)Cl
1. C[C@H]1C[C@]1(C=O)[C@H](C)Cl; ΔE = 5 ± 1 kcal/mol, Ea = 62 ± 1 kcal/mol
2. CC(C)[C@]1(C=O)C[C@H]1Cl; ΔE = 9 ± 1 kcal/mol, Ea = 63 ± 1 kcal/mol
3. C=CC.CC(Cl)C#CO; ΔE = 58 ± 1 kcal/mol, Ea = 73 ± 1 kcal/mol  (loss of propene)
4. C=CCl.CC(C)C#CO; ΔE = 58 ± 1 kcal/mol, Ea = 76 ± 1 kcal/mol
5. C/C=C(/C(C)=O)C(C)Cl; ΔE = -6 ± 1 kcal/mol, Ea = 78 ± 1 kcal/mol  ([1,3] shift of a group)
6. CC(=O)/C(=C/Cl)C(C)C; ΔE = -4 ± 1 kcal/mol, Ea = 78 ± 1 kcal/mol  ([1,3] shift of a group)
7. CC(C)C1=C(O)CC1Cl; ΔE = 10 ± 1 kcal/mol, Ea = 85 ± 1 kcal/mol

# C=CCOC(F)(CC)CC
1. C=CCO/C(=C/C)CC.F; ΔE = 19 ± 1 kcal/mol, Ea = 54 ± 1 kcal/mol  (loss of hydrogen fluoride)
2. C=CCF.CCC(=O)CC; ΔE = 10 ± 1 kcal/mol, Ea = 58 ± 1 kcal/mol
3. C/C=C(/F)CC.C=CCO; ΔE = 24 ± 1 kcal/mol, Ea = 75 ± 1 kcal/mol
4. C=CC=O.CCC(F)CC; ΔE = 10 ± 1 kcal/mol, Ea = 96 ± 2 kcal/mol
5. C=CCO/C(F)=C/C.CC; ΔE = 28 ± 1 kcal/mol, Ea = 120 ± 1 kcal/mol  (loss of ethane)

# C=C(O)/C(=N/N(C)C)C(C)F
1. CC(=O)/C(=N/N(C)C)C(C)F; ΔE = -7 ± 1 kcal/mol, Ea = 63 ± 1 kcal/mol  ([1,3] hydrogen shift)
2. C#C/C(=N/N(C)C)C(C)F.O; ΔE = 38 ± 1 kcal/mol, Ea = 84 ± 1 kcal/mol  (loss of water)

# C=C(F)CC(=C)F
1. FC1=CC(F)CC1; ΔE = -17 ± 1 kcal/mol, Ea = 73 ± 1 kcal/mol
2. C=C=CC(=C)F.F; ΔE = 24 ± 1 kcal/mol, Ea = 75 ± 1 kcal/mol  (loss of hydrogen fluoride)
3. C#CCC(=C)F.F; ΔE = 27 ± 1 kcal/mol, Ea = 76 ± 1 kcal/mol  (loss of hydrogen fluoride)
4. C=C(F)/C=C(/C)F; ΔE = -4 ± 1 kcal/mol, Ea = 78 ± 1 kcal/mol  ([1,3] hydrogen shift)
5. C#CF.C=C(C)F; ΔE = 55 ± 1 kcal/mol, Ea = 85 ± 1 kcal/mol

# C=C1CB1[Si](C)(F)NN
1. C=C=CB[Si](C)(F)NN; ΔE = -8 ± 1 kcal/mol, Ea = 31 ± 1 kcal/mol
2. C[Si]1(F)N[NH2+]CC2=[B-]1C2; ΔE = 25 ± 1 kcal/mol, Ea = 31 ± 1 kcal/mol  (ring closure (ring of 6))

# C[C@]12C=N[C@@]1(C)OC2
1. CC1=CN=C(C)OC1; ΔE = -37 ± 1 kcal/mol, Ea = 28 ± 1 kcal/mol  (ring opening)
2. C=O.CC1=CN=C1C; ΔE = 43 ± 1 kcal/mol, Ea = 54 ± 1 kcal/mol  (retro-[4+2] cycloaddition)
3. CC1=NCC1(C)C=O; ΔE = -20 ± 1 kcal/mol, Ea = 57 ± 1 kcal/mol
4. C=C1N=CC1(C)CO; ΔE = -4 ± 1 kcal/mol, Ea = 63 ± 1 kcal/mol

# C=CS/C=C/CC
1. C/C=C/[C@H]1S[C@H]1C; ΔE = -8 ± 1 kcal/mol, Ea = 53 ± 1 kcal/mol
2. C/C=C\[C@H]1S[C@H]1C; ΔE = -7 ± 1 kcal/mol, Ea = 53 ± 1 kcal/mol
3. C#CCC.CC=S; ΔE = 33 ± 1 kcal/mol, Ea = 60 ± 1 kcal/mol
4. CC[C@H]1C[C@H]2S[C@@H]12; ΔE = 1 ± 1 kcal/mol, Ea = 61 ± 2 kcal/mol
5. C#C.CCCC=S; ΔE = 37 ± 1 kcal/mol, Ea = 62 ± 1 kcal/mol  (loss of acetylene)
6. C/C=C\C=S.C=C; ΔE = 20 ± 1 kcal/mol, Ea = 78 ± 1 kcal/mol  (loss of ethylene)
7. CC/C=C/CC=S; ΔE = -2 ± 1 kcal/mol, Ea = 82 ± 2 kcal/mol  ([1,3] shift of a group)

# C=C(S)C(=O)N(C)OC
1. CON(C)/C(O)=C1\CS1; ΔE = 26 ± 1 kcal/mol, Ea = 47 ± 2 kcal/mol
2. C=C(S)/C(O)=N/C.C=O; ΔE = -10 ± 1 kcal/mol, Ea = 49 ± 1 kcal/mol  (loss of formaldehyde)
3. C=C(S)/C(O)=N\C.C=O; ΔE = -10 ± 1 kcal/mol, Ea = 52 ± 1 kcal/mol  (loss of formaldehyde)
4. CON(C)C(=O)C(C)=S; ΔE = -4 ± 1 kcal/mol, Ea = 57 ± 1 kcal/mol  ([1,3] hydrogen shift)
5. C=NOC.CC(S)=C=O; ΔE = 24 ± 1 kcal/mol, Ea = 65 ± 1 kcal/mol
6. C=NC(=O)C(=C)S.CO; ΔE = -11 ± 1 kcal/mol, Ea = 66 ± 1 kcal/mol  (loss of methanol)

# C=C1CCC1(Cl)OC
1. COC1=C(CCl)CC1; ΔE = 0 ± 1 kcal/mol, Ea = 35 ± 1 kcal/mol  ([1,3] shift of a group)
2. C=C1CC=C1OC.Cl; ΔE = 18 ± 1 kcal/mol, Ea = 38 ± 1 kcal/mol  (loss of hydrogen chloride)
3. C=O.CC1=C(Cl)CC1; ΔE = 13 ± 1 kcal/mol, Ea = 54 ± 1 kcal/mol  (loss of formaldehyde)
4. C=C(Cl)OC.C=C=C; ΔE = 34 ± 1 kcal/mol, Ea = 76 ± 1 kcal/mol  (retro-[2+2] cycloaddition)
5. Cl[C@]12CC[C@@H]1CCO2; ΔE = 4 ± 1 kcal/mol, Ea = 102 ± 1 kcal/mol

# CCCC(=C=S)CS
1. CCCC(C#[S+])C[S-]; ΔE = 40 ± 2 kcal/mol, Ea = 46 ± 1 kcal/mol  ([1,3] hydrogen shift)
2. C[C@H]1C[C@]1(C=S)CS; ΔE = 2 ± 1 kcal/mol, Ea = 50 ± 2 kcal/mol
3. CCCC1CSC1=S; ΔE = -16 ± 1 kcal/mol, Ea = 51 ± 1 kcal/mol
4. C=CC.SC#CCS; ΔE = 40 ± 1 kcal/mol, Ea = 59 ± 1 kcal/mol  (loss of propene)